Calculated relative energies of isomers, kcal/mol (gas phase, no zero-point energy; best shapes found; from a machine-learned potential, ±0.6 kcal/mol)

| isomer | energy |
|---|---|
| CC(F)C(=O)CC=O | 0 |
| C[C@@H](F)C(=O)[C@@H]1CO1 | 24 |
| C/C(F)=C(\O)C1CO1 | 30 |
| CC(F)/C(O)=C1/CO1 | 43 |